Computed reactions and their energies (electronic energies, gas phase; products apart; closed-shell steps only)

reaction, reaction energy (kJ/mol)
FC(F)(F)ONC(=S)Nc1ccc(Cl)cc1>>FC(F)(F)O/N=C(\[S-])[NH2+]c1ccc(Cl)cc1  +99 ± 5
FC(F)(F)ONC(=S)Nc1ccc(Cl)cc1>>FC(F)(F)O/N=C([S-])/[NH+]=C1/C=CC(Cl)=CC1  +164 ± 5
C/C(N)=C(\F)Br>>CC(=N)C(F)Br  -22 ± 2
COC(=O)NC(=S)NN(C)C>>C=NC.COC(=O)NC(=N)S  +37 ± 3
COC(=O)NC(=S)NN(C)C>>COC(=O)[NH2+]/C([S-])=N/N(C)C  +171 ± 3
COC(=O)NC(=S)NN(C)C>>CN(C)NC(=S)N=C=O.CO  +128 ± 3
COC(=O)NC(=S)NN(C)C>>COC(=O)NC(=N)SN(C)C  -17 ± 3
COC(=O)NC(=S)NN(C)C>>CN(C)N.COC(=O)N=C=S  +128 ± 3
COC(=O)NC(=S)NN(C)C>>C=O.CN(C)NC(=S)N[C]O  +295 ± 3
B[C@H]1CN[C@@H](O)[C@@](C)(Cl)O1>>B[C@@H](CN)O[C@](C)(Cl)C=O  +56 ± 3
B[C@H]1CN[C@@H](O)[C@@](C)(Cl)O1>>B[C@H]1CN=C[C@@](C)(Cl)O1.O  +54 ± 3
B[C@H]1CN[C@@H](O)[C@@](C)(Cl)O1>>B/C=C/N[C@@H](O)[C@](C)(O)Cl  -43 ± 3
B[C@H]1CN[C@@H](O)[C@@](C)(Cl)O1>>B[C@@H](CNC=O)O[C@H](C)Cl  -25 ± 3
CCSCCC(C)CO>>C=C(C)CCSCC.O  +42 ± 3
CCSCCC(C)CO>>C=C.CC(CO)CCS  +108 ± 3
CCSCCC(C)CO>>C=O.CCCCSCC  +82 ± 3
CCSCCC(C)CO>>CC.OCC1CCSC1  +16 ± 3
N=C(Cl)[C@H](CO)S[C@H](N)O>>N=C(Cl)C(S)CO.NC=O  0 ± 3
N=C(Cl)[C@H](CO)S[C@H](N)O>>N.N=C(Cl)C(CO)SC=O  +25 ± 3
N=C(Cl)[C@H](CO)S[C@H](N)O>>N=C(Cl)C(S)CO.N=CO  +45 ± 3
N=C(Cl)[C@H](CO)S[C@H](N)O>>C=O.N/C(Cl)=C\SC(N)O  +99 ± 3
N=C(Cl)[C@H](CO)S[C@H](N)O>>Cl.N#C[C@H](CO)S[C@H](N)O  +35 ± 3